Calculated start, saddle point and product (electronic energies, gas phase; ±2 kJ/mol)

[BH3-]/[O+]=C(\Cl)CC(=O)OC → B.COC(=O)C=C=O.Cl

Start (Å)
C 1.27 -0.46 0.85
C 0.69 -1.21 -0.31
O -0.42 -0.98 -0.74
Cl 1.69 -2.44 -0.96
C 0.35 0.64 1.32
O -0.33 0.58 2.31
O 0.38 1.68 0.48
C -0.53 2.74 0.80
H 2.24 -0.06 0.54
H 1.43 -1.17 1.66
H -0.41 3.47 0.02
H -0.28 3.16 1.77
H -1.55 2.35 0.83
B -1.18 -1.79 -2.01
H -0.44 -1.56 -2.93
H -2.25 -1.25 -2.04
H -1.18 -2.93 -1.63

Saddle point (Å), 233 kJ/mol above the start
C 0.83 -0.46 1.31
C 0.45 -0.86 0.01
O 0.04 -1.12 -1.01
Cl 3.19 -1.03 -0.17
C 0.19 0.82 1.76
O 0.09 1.14 2.91
O -0.19 1.55 0.70
C -0.72 2.85 1.03
H 2.01 -0.41 1.03
H 0.75 -1.29 2.01
H -0.88 3.33 0.07
H -0.01 3.39 1.64
H -1.66 2.73 1.57
B -1.15 -2.47 -3.22
H -0.38 -2.10 -4.04
H -2.13 -1.83 -2.99
H -0.95 -3.47 -2.62

Product (Å), 110 kJ/mol from the start
C 0.44 -0.70 0.99
C 0.41 -1.01 -0.30
O 0.40 -1.28 -1.42
Cl 4.01 -0.81 -0.14
C 0.04 0.64 1.43
O 0.02 0.99 2.58
O -0.30 1.42 0.39
C -0.71 2.74 0.75
H 3.17 -0.27 0.66
H 0.72 -1.46 1.70
H -0.98 3.22 -0.19
H 0.10 3.27 1.23
H -1.56 2.70 1.42
B -1.53 -2.16 -2.27
H -1.18 -2.05 -3.40
H -2.19 -1.30 -1.77
H -1.36 -3.18 -1.69

Changing bonds at start, saddle and product (Å; atoms numbered as listed): C1-H9 1.09, 1.21, 2.78; C2-Cl4 1.71, 2.75, 3.61; O3-B14 1.69, 2.85, 2.29; Cl4-H9 2.87, 1.80, 1.28


NC1COCO1 → N=CCOCO

Start (Å)
C -0.38 1.58 -0.07
O -0.31 1.12 1.25
C -0.17 -0.28 1.10
C 0.68 -0.45 -0.17
O 0.59 0.85 -0.79
N 0.21 -1.54 -0.96
H -1.38 1.40 -0.48
H -0.13 2.63 -0.10
H -1.14 -0.75 0.95
H 0.31 -0.69 1.99
H 1.73 -0.61 0.05
H -0.75 -1.39 -1.26
H 0.78 -1.66 -1.78

Saddle point (Å), 227 kJ/mol above the start
C -0.79 1.55 -0.25
O -0.15 1.11 1.07
C -0.13 -0.27 1.04
C 0.95 -0.80 0.13
O -0.34 0.83 -1.25
N 0.68 -1.40 -0.98
H -1.87 1.43 -0.03
H -0.54 2.62 -0.26
H -1.09 -0.71 0.74
H 0.13 -0.63 2.04
H 1.98 -0.79 0.46
H -0.19 -1.00 -1.40
H 1.41 -1.75 -1.57

Product (Å), 39 kJ/mol from the start
C -1.15 1.28 -0.26
O -0.11 1.04 0.66
C 0.05 -0.31 1.02
C 1.06 -1.05 0.20
O -1.05 0.48 -1.40
N 1.49 -0.62 -0.92
H -2.12 1.06 0.19
H -1.06 2.34 -0.49
H -0.91 -0.85 0.98
H 0.38 -0.32 2.06
H 1.40 -2.00 0.64
H -0.11 0.41 -1.62
H 2.17 -1.27 -1.31

Changing bonds at start, saddle and product (Å; atoms numbered as listed): C4-O5 1.44, 2.49, 3.06; N6-H12 1.01, 1.04, 2.03; O5-H12 2.65, 1.85, 0.97


C[C@H]1[C@@H]2C(=N)[C@]12C → C/C=C(\C)C=C=N

Start (Å)
C -0.35 1.90 0.49
C 0.24 0.92 -0.48
C 1.28 -0.04 0.03
C 1.02 -1.15 -0.87
N 1.42 -2.22 -1.41
C -0.19 -0.51 -0.40
C -1.32 -1.12 0.37
H -0.42 1.48 1.49
H -1.35 2.20 0.19
H 0.26 2.80 0.55
H 0.40 1.33 -1.47
H 1.72 -0.04 1.01
H 2.43 -2.30 -1.31
H -1.59 -0.51 1.23
H -1.05 -2.12 0.70
H -2.19 -1.21 -0.28

Saddle point (Å), 169 kJ/mol above the start
C -0.79 1.96 0.29
C 0.11 0.95 -0.35
C 1.55 -0.57 0.47
C 1.24 -1.16 -0.72
N 1.29 -1.97 -1.70
C 0.06 -0.41 -0.08
C -1.11 -1.13 0.52
H -1.04 1.67 1.31
H -1.72 2.02 -0.27
H -0.34 2.95 0.30
H 0.87 1.29 -1.04
H 2.21 0.20 0.83
H 2.20 -2.44 -1.71
H -1.43 -0.66 1.45
H -0.84 -2.16 0.73
H -1.95 -1.13 -0.17

Product (Å), -93 kJ/mol from the start
C -0.99 1.90 1.28
C 0.16 1.23 0.61
C 1.42 -0.42 -0.64
C 1.54 -1.58 -1.25
N 1.63 -2.59 -1.94
C 0.17 0.06 -0.06
C -1.04 -0.81 -0.26
H -0.82 1.99 2.35
H -1.93 1.36 1.14
H -1.13 2.91 0.89
H 1.11 1.75 0.68
H 2.31 0.19 -0.55
H 1.88 -3.44 -1.43
H -1.94 -0.38 0.15
H -0.88 -1.79 0.21
H -1.20 -1.00 -1.32

Changing bonds at start, saddle and product (Å; atoms numbered as listed): C2-C3 1.50, 2.25, 2.42; C4-C6 1.44, 1.54, 2.45